Computed reactions, easiest found (gas phase, electronic energies; products apart; ±0.4 kcal/mol)

Start: CC(=O)OC(C)F
1. CC(=O)F.CC=O; Ea = 52.1 kcal/mol   ΔE = 16.5 kcal/mol
2. C=CF.CC(=O)O; Ea = 55.2 kcal/mol   ΔE = 23.5 kcal/mol
3. C=COC(C)=O.F; Ea = 62.1 kcal/mol   ΔE = 21.1 kcal/mol
4. C=C(O)OC(C)F; Ea = 74.9 kcal/mol   ΔE = 25.4 kcal/mol
5. C=C=O.CC(O)F; Ea = 76.8 kcal/mol   ΔE = 36.4 kcal/mol
6. CC(C)=O.O=CF; Ea = 89.4 kcal/mol   ΔE = 17.9 kcal/mol

* * *

Start: CC(=O)CC(C)OC(C)=O
1. C/C=C/C(C)=O.CC(=O)O; Ea = 42.5 kcal/mol   ΔE = 14.5 kcal/mol
2. C/C=C\C(C)=O.CC(=O)O; Ea = 45.1 kcal/mol   ΔE = 16.9 kcal/mol
3. CC1=C[C@H](C)O[C@](C)(O)O1; Ea = 45.4 kcal/mol   ΔE = 14.6 kcal/mol
4. CC1=C[C@H](C)O[C@@](C)(O)O1; Ea = 45.4 kcal/mol   ΔE = 14.5 kcal/mol
5. C=CCC(C)=O.CC(=O)O; Ea = 52.8 kcal/mol   ΔE = 19.2 kcal/mol
6. C=C(O)CC(C)OC(C)=O; Ea = 70.1 kcal/mol   ΔE = 11.3 kcal/mol
7. CC(=O)OC(C)/C=C(/C)O; Ea = 73.3 kcal/mol   ΔE = 5.1 kcal/mol
8. C=C(O)OC(C)CC(C)=O; Ea = 75.0 kcal/mol   ΔE = 26.2 kcal/mol
9. C=C=O.CC(=O)CC(C)O; Ea = 76.4 kcal/mol   ΔE = 38.0 kcal/mol
10. C=C=O.CC(=O)OC(C)C; Ea = 91.9 kcal/mol   ΔE = 27.3 kcal/mol

* * *

Start: CC(=O)OC(CO)CCC#N
1. C[C@]1(O)OC[C@H](CCC#N)O1; Ea = 44.0 kcal/mol   ΔE = 5.6 kcal/mol
2. CC(=O)O.N#CCC/C=C/O; Ea = 62.0 kcal/mol   ΔE = 13.1 kcal/mol
3. CC(=O)O.N#CC/C=C\CO; Ea = 64.0 kcal/mol   ΔE = 20.1 kcal/mol
4. C[C@]1(O)N=C=CC[C@@H](CO)O1; Ea = 69.2 kcal/mol   ΔE = 52.2 kcal/mol
5. C=C=O.N#CCCC(O)CO; Ea = 78.1 kcal/mol   ΔE = 38.2 kcal/mol

* * *

Start: CCC(CC1CC1)OC(C)=O
1. CC(=O)O.CC/C=C\C1CC1; Ea = 53.0 kcal/mol   ΔE = 17.2 kcal/mol
2. C/C=C\CC1CC1.CC(=O)O; Ea = 53.6 kcal/mol   ΔE = 18.2 kcal/mol
3. CC(=O)O.CC/C=C/C1CC1; Ea = 65.7 kcal/mol   ΔE = 16.3 kcal/mol
4. C=C(O)OC(CC)CC1CC1; Ea = 74.0 kcal/mol   ΔE = 27.6 kcal/mol
5. CC[C@H]1CC2(CC2)[C@](C)(O)O1; Ea = 83.0 kcal/mol   ΔE = 6.9 kcal/mol
6. C[C@]1(O)CC[C@H](CC2CC2)O1; Ea = 87.0 kcal/mol   ΔE = 7.1 kcal/mol